Calculated relative energies of isomers, kcal/mol (gas phase, electronic energies; best shapes found; from a machine-learned potential, ±0.7 kcal/mol)

isomer,energy
C=C(C)CC(C)CC(=O)F,0.0
CC1C=C(F)OC(C)(C)C1,6.2
C=C(C)CC(C)/C=C(\O)F,24.1
CC(C#CF)CC(C)(C)O,57.0